Computed reactions and their energies (electronic energies, gas phase; reactants and products apart; ±0.02 eV)

O=C1CPC(=O)C=N1
* O=C1C=NC2(O)CP12, ΔE 0.47 eV
* O=C1CP=C(O)C=N1, ΔE 0.00 eV  ([1,3] hydrogen shift)
* C=NC(=O)CP=C=O, ΔE 0.33 eV
* O=C1CP2OC2C=N1, ΔE -0.14 eV
* O=C1CN=C2OC2P1, ΔE 1.94 eV
* O=C1CPC(O)=C=N1, ΔE 1.55 eV  ([1,3] hydrogen shift)
* C=PC(=O)/C=N\C=O, ΔE 1.16 eV


COC(=O)/C=C/C1CO1.O
* CO/C(O)=C/[C@H](O)[C@H]1CO1, ΔE 0.45 eV  (addition)
* COC(=O)C[C@H](O)[C@H]1CO1, ΔE -0.61 eV  (addition)
* CO.O=C(O)/C=C/C1CO1, ΔE 0.20 eV
* COC(=O)[C@H](O)C[C@@H]1CO1, ΔE -0.54 eV  (addition)


COC(=O)/C=C/CC(C)=O.O=[O+][O-]
* COC(=O)[C@H]1OOO[C@@H]1CC(C)=O, ΔE -2.26 eV  ([3+2] cycloaddition)
* COC(=O)/C=C(/CC(C)=O)OOO, ΔE -2.08 eV  (addition)


C#CCC#CC#CC
* CC1=C=C=C2CC2=C1, ΔE 1.00 eV